Calculated reaction energies (electronic energies, gas phase; relative to separate molecules; products apart, ions in contact; closed-shell steps only; from a machine-learned potential)

C[C@@:1]12[C@@H](C[CH2:2]1)[PH:3]2 → C[C:1]1=[CH:2]CC1[PH2:3] (rearrangement): broken C1-P3, C2-H4; formed P3-H4; ΔE = 11 ± 2 kJ/mol

C[C@]12C[CH2:1][C@H:2]1[PH:3]2 → CC1([PH2:3])C[CH:1]=[CH:2]1 (rearrangement): broken C1-H4, C2-P3; formed P3-H4; ΔE = 26 ± 2 kJ/mol

C[C@@:1]12[C@@H](C[CH2:2]1)[PH:3]2 → C[C:1]1=[P:3]C1C[CH3:2] (rearrangement): broken C1-C2, P3-H4; formed C2-H4; ΔE = 3 ± 2 kJ/mol

C[C@]12C[CH2:1][C@H:2]1[PH:3]2 → CC1(C[CH3:1])[CH:2]=[P:3]1 (rearrangement): broken C1-C2, P3-H4; formed C1-H4; ΔE = 18 ± 2 kJ/mol

C[C@:1]12[CH2:2]C[C@H:3]1[PH:4]2 → C[C:1]1=[CH:3]C[CH2:2][PH:4]1 (rearrangement): broken C1-C2, C3-P4; formed C2-P4; ΔE = -107 ± 2 kJ/mol

C[C@:1]12C[CH2:2][C@H:3]1[PH:4]2 → C[C:1]1=[CH:3][PH:4][CH2:2]C1 (rearrangement): broken C1-P4, C2-C3; formed C2-P4; ΔE = -111 ± 2 kJ/mol

* * *

CC(C)C(C)C(=[CH2:1])[PH:2]C → CC(C)C(C)/C([CH3:1])=[P:2]\C ([1,3] hydrogen shift): broken P2-H3; formed C1-H3; ΔE = -12 ± 3 kJ/mol

C=[C:1](PC)[CH:2](C)[CH:3](C)C → C=[CH:1]PC.C[CH:2]=[C:3](C)C (fragmentation): broken C1-C2, C3-H4; formed C1-H4; ΔE = 93 ± 3 kJ/mol

* * *

FCN1C=N[CH2:1]C([CH:2]=S)C1 → FCN1C=[N+]=[CH:1]C([CH2:2][S-])C1 ([1,3] hydrogen shift): broken C1-H3; formed C2-H3; ΔE = 154 ± 9 kJ/mol

FC[N:1]1C=N[CH2:2][CH:3](C=S)[CH2:4]1 → FC/[N:1]=C/N=[CH2:2].S=C[CH:3]=[CH2:4] (retro-[4+2] cycloaddition): broken N1-C4, C2-C3; ΔE = 172 ± 3 kJ/mol

FCN1C[CH:3](C=[S:4])[CH2:2]N=[CH:1]1 → FCN1C[CH:3]=C[S:4][CH:1]1N=[CH2:2] ([3,3] sigmatropic shift): broken C2-C3; formed C1-S4; ΔE = 58 ± 3 kJ/mol

FCN1C=NC[CH:1]([CH:2]=S)[CH2:3]1 → FCN1C=NC[CH:1]=[CH:3]1.S=[CH2:2] (fragmentation): broken C1-C2, C3-H4; formed C2-H4; ΔE = 111 ± 3 kJ/mol

FCN1C=N[CH2:1]C([CH:2]=[S:3])C1 → FCN1C=N[C@@H:1]2[C@H](C1)[C@@H:2]2[SH:3] (rearrangement): broken C1-H4; formed C1-C2, S3-H4; ΔE = 35 ± 3 kJ/mol

FCN1C=NC[CH:1](C=[S:2])C1 → FCN1C=NC/[C:1](=C\[SH:2])C1 ([1,3] hydrogen shift): broken C1-H3; formed S2-H3; ΔE = 3 ± 3 kJ/mol

* * *

CC[N:4]1[O:5][S:6]1.O1[C@H]2[C@@H:2]([OH:1])[C@@H:3]12 → CC[NH+:4]([O-:5])[S:6][CH:3]1OC1[CH:2]=[O:1] (two become one): broken O1-H7, C2-C3, O5-S6; formed C3-S6, H7-N4; ΔE = -272 ± 3 kJ/mol

* * *

CO[C@@H]([C@H](Br)C(=[CH2:3])[OH:4])[CH:2]=[CH2:1] → CO[C@H]1[C@H](Br)C(=[O:4])[CH2:3][C@H:2]1[CH3:1] (rearrangement): broken O4-H5; formed C1-H5, C2-C3; ΔE = -122 ± 3 kJ/mol

CO[C@H]([C@@H](Br)C(=[CH2:3])[OH:4])[CH:2]=[CH2:1] → CO[C@@H]1[C@@H](Br)C(=[O:4])[CH2:3][CH2:1][CH2:2]1 (rearrangement): broken O4-H5; formed C1-C3, C2-H5; ΔE = -133 ± 3 kJ/mol

C=C[C@@H](OC)[C@H](Br)C(=[CH2:1])[OH:2] → C=C[C@@H](OC)[C@H](Br)C([CH3:1])=[O:2] ([1,3] hydrogen shift): broken O2-H3; formed C1-H3; ΔE = -43 ± 3 kJ/mol

CO[C@H:2](C=[CH2:1])[C@H](Br)[C:3](O)=[CH2:4] → CO[C:2]1=C[CH2:1][CH2:4][C@H:3](O)[C@H]1Br (rearrangement): broken C2-H5; formed C1-C4, C3-H5; ΔE = -101 ± 3 kJ/mol

CO[C@@H]([C@H](Br)C(O)=[CH2:3])[CH:2]=[CH2:1] → CO[C@H]1[C@H](Br)C(O)=[CH:3][C@@H:2]1[CH3:1] (rearrangement): broken C3-H4; formed C1-H4, C2-C3; ΔE = -87 ± 3 kJ/mol

* * *

C=C/C=[CH:1]\C=[O+]/C[O:2]C → C=CC=[C:1]=COC[OH+:2]C ([1,5] hydrogen shift): broken C1-H3; formed H3-O2; ΔE = 145 ± 2 kJ/mol

C=[CH:2]/C=C\C=[O+:1]/COC → C=[C:2]=C/C=C\[OH+:1]COC ([1,5] hydrogen shift): broken C2-H3; formed O1-H3; ΔE = 146 ± 2 kJ/mol

CO[CH2:4]/[O+:2]=C\[CH:1]=C/C=[CH2:3] → C/[O+]=[CH:4]/[CH:1](C=[O:2])/C=C/[CH3:3] (rearrangement): broken O2-C4, C4-H5; formed C1-C4, C3-H5; ΔE = 3 ± 2 kJ/mol

C=C/C=C\C=[O+]/[CH2:1][O:2][CH3:3] → C=C/C=C\C=[O+]/[CH:1]=[O:2].[CH4:3] (loss of methane): broken C1-H4, O2-C3; formed C3-H4; ΔE = 41 ± 2 kJ/mol

* * *

CCC[BH:1]NC.F[C@@H:2]1[C@@H]2S[P:3]21 → CCC[B:1](NC)[C@H:2](F)[C@@H]1S[PH:3]1 (two become one): broken B1-H4, C2-P3; formed B1-C2, H4-P3; ΔE = -167 ± 3 kJ/mol

* * *

CC(SCCl)[SH:3].C[B-:1](=C=O)[C:2]#[O+] → CC(SCCl)[S:3][C:2](=O)[BH-:1](C)C#[O+] (addition): broken S3-H4; formed B1-H4, C2-S3; ΔE = -83 ± 4 kJ/mol

CC(SCCl)[SH:3].C[B-](C#[O+])=[C:1]=[O:2] → C[B-](=C=O)/[C:1]([OH:2])=[S+:3]/C(C)SCCl (addition): broken S3-H4; formed C1-S3, O2-H4; ΔE = -34 ± 4 kJ/mol

CC(S)S[CH2:3][Cl:4].C[B-:1](=C=O)[C:2]#[O+] → CC(S)S[CH2:3][B-:1](C)(C#[O+])[C:2](=O)[Cl:4] (two become one): broken C3-Cl4; formed B1-C3, C2-Cl4; ΔE = -127 ± 4 kJ/mol